Loss of methane, calculated barrier and reaction energy (gas phase, electronic energies; products apart; closed-shell steps only)

(barrier, reaction energy; kcal/mol)
C=NC(C)(COC)NC → C.C=N/C(COC)=N\C: 103.0 ± 0.6, 12.2 ± 0.6
C=C=C(CCC)C(C)=N → C.C=C=C(C#N)CCC: 101.9 ± 0.7, 8.0 ± 0.6
CP(O)CO → C.OP1CO1: 76.8 ± 0.3, 10.7 ± 0.4
CB1CC(C)CO1 → C.CB1C=CCO1: 92.9 ± 2.1, 16.3 ± 0.5
CC(=O)NC#CCc1ccco1 → C.O=C=NC#CCc1ccco1: 83.3 ± 0.8, 15.0 ± 0.8
CC#CNC(C)=O → C.CC#CN=C=O: 83.2 ± 0.5, 14.7 ± 0.5
CCC#CPN → C.C=C=C=PN: 90.5 ± 0.5, 21.0 ± 0.4
C[C@@H](N)O[C@@H]1C=CCO1 → C.N=COC1C=CCO1: 90.3 ± 0.6, 12.6 ± 0.6
CP(C)C#CCOC(F)(F)F → C.CP=C=C=COC(F)(F)F: 88.3 ± 0.8, 29.9 ± 0.8
C[C@@H](CCO)[C@](C)(O)CS → C.CC(CCO)C(=O)CS: 92.7 ± 0.7, 8.9 ± 0.7
CC(=O)NCC#C[SiH3] → C.O=C=NCC#C[SiH3]: 86.8 ± 0.6, 18.4 ± 0.6
CC/C=C(/CBr)C(C)(C)O → C.C/C=C\C(CBr)=C(/C)O: 86.2 ± 0.7, 14.1 ± 0.7
CP(O)C1(C)CO1 → C.CC1(P=O)CO1: 71.5 ± 0.5, 21.6 ± 0.5
C=C(N)N(C)C(C)O → C.C=C(N)N(C)C=O: 78.2 ± 0.6, -3.1 ± 0.6
CC(=O)C#CCN → C.NC=C=C=C=O: 94.5 ± 0.5, 30.0 ± 0.5